Lowest calculated barriers found (electronic energies, gas phase; products apart; closed-shell steps only)

{"reactant": "C=CC(C)C#COC", "reactions_kj_mol": [{"product": "C=C/C(C)=C\\[C]OC", "barrier": 255, "reaction_energy": 55, "error": 1, "type": "[1,2] hydrogen shift"}, {"product": "COC1=C2[C@H](C)[C@@H]2C1", "barrier": 257, "reaction_energy": 127, "error": 8}, {"product": "C#C.CC=C=COC", "barrier": 278, "reaction_energy": 124, "error": 2, "type": "loss of acetylene"}, {"product": "C=C1/C(=C\\OC)C1C", "barrier": 336, "reaction_energy": -4, "error": 1}]}